Isomers by computed energy, kcal/mol (gas phase, electronic energies; best shapes found; machine-learned potential, ±0.5 kcal/mol)

C=CC(N)C(C)=O < CC(=O)[C@@H]1C[C@H]1N < CC1(C=N)CCO1 < C[C@@]12OC[C@@H]1[C@H]2N < C=C1[C@H](N)[C@H]1CO < C/C([C]N)=C/CO
0.0, 1.8, 16.2, 34.4, 35.4, 38.2